[1,2] shift of a group, calculated reaction energy (gas phase, no zero-point energy; closed-shell steps only; machine-learned potential, ±3 kJ/mol)

(reaction energy; kJ/mol)
- C[N+](C)(C1=CC1)[C-](Cl)Cl → CN(C)C(Cl)(Cl)C1=CC1: -236
- OC(S)(C#CCl)CF → O/C(CF)=C(/S)[C]Cl: 101
- COC[NH2+]/C=C/N(C)C → COCC(N)C=[N+](C)C: -46
- CCSNCC(C)C → CC[NH+]([S-])CC(C)C: 47
- Cn1[c-][n+](C)cc1CCl → Cc1ncc(CCl)n1C: -144
- NC#CC(=O)ON1CCCS1 → NC#CC(=O)OS1=NCCC1: -46
- C=C(O)C(F)(P)CC → C=C(O)C(CC)=[PH2]F: -9
- C/C([O-])=C(C)/[N+](O)=[Si](/Cl)C#N → CC(=O)/C(C)=N\[OH+][Si](Cl)=C=[N-]: 11
- COC(Br)=C=S → C[O+]=C=C([S-])Br: 97
- CNS[C@@]1(Br)CC[C@@H]1C → CC1CCC1(Br)[NH+](C)[S-]: 65
- C#C/C=N/C(F)[SiH3] → C#C[CH-]/[N+]([SiH3])=C\F: 72
- C=NOC(CC)OC → C=[N+]([O-])C(CC)OC: 25